Isomers, calculated energies in kcal/mol (gas phase, no zero-point energy; best shapes found; ±0.6 kcal/mol)

C=C1COCC(=O)C1C < C=C(C)C(C)C(=O)C=O < C=C1CO[C@@H](C=O)[C@@H]1C < C#CCOC/C(O)=C/C < C[C@@H]1[C@@]23COC[C@@]12OC3
0.0, 1.5, 5.6, 43.2, 46.9

---

CC[C@@]1(F)C[C@@H](N)CS1 < CCC(F)(/C=C/N)SC < CCC(F)(CC=N)SC
0.0, 17.0, 18.0

---

O=CC1=NSCC1=S < O=C1C2C(=S)CSN12 < OC1=NC1C(=S)C=S < O=C1C2=C(S)CSN12
0.0, 25.6, 36.6, 47.3

---

CC/C(Cl)=N\C(C)O < CC[C@@H](Cl)N1C[C@H]1O < [CH2-]/[N+](=C\O)C(Cl)CC
0.0, 18.0, 46.2